Calculated start, saddle point and product (gas phase, electronic energies; machine-learned potential, ±0.6 kcal/mol)

CC(S)/C=C\[BH2-][N+]12CC1(P)C2 → CC(S)/C=C\BN1CC(=P)C1.[H][H] (loss of hydrogen)

Reactant (Å):
P -1.6 -0.7 2.1
C -1.5 -2.0 0.8
C -0.3 -2.8 0.3
N -0.9 -1.8 -0.6
C -2.3 -2.2 -0.4
H -0.3 -0.3 2.0
H -2.1 0.3 1.3
H -0.5 -3.8 0.1
H 0.7 -2.5 0.7
H -3.0 -1.4 -0.7
H -2.5 -3.2 -0.7
B -0.3 -0.5 -1.3
C 1.2 -0.3 -0.7
C 1.7 0.8 -0.1
C 1.0 2.0 0.3
C 1.4 3.2 -0.6
S 1.3 2.5 2.0
H -0.3 -0.7 -2.5
H -1.1 0.4 -1.0
H 1.9 -1.1 -0.9
H 2.8 0.8 0.2
H -0.1 1.8 0.2
H 1.1 3.0 -1.6
H 0.9 4.1 -0.2
H 2.4 3.4 -0.5
H 1.3 1.3 2.5

Transition state (Å), 18.2 kcal/mol above it:
P -2.0 -0.9 2.2
C -1.8 -2.1 1.0
C -0.4 -2.7 0.6
N -0.9 -1.8 -0.6
C -2.3 -2.2 -0.4
H -1.3 0.1 1.0
H -3.3 -0.5 1.7
H -0.4 -3.7 0.3
H 0.5 -2.3 1.1
H -3.0 -1.5 -0.7
H -2.5 -3.2 -0.8
B -0.4 -0.5 -0.9
C 1.2 -0.3 -0.7
C 1.9 0.7 -0.3
C 1.3 2.1 -0.0
C 2.0 3.2 -0.8
S 1.4 2.5 1.7
H -0.9 0.0 -1.8
H -0.9 0.3 0.1
H 1.8 -1.2 -0.9
H 3.0 0.7 -0.2
H 0.2 2.1 -0.3
H 1.9 3.0 -1.9
H 1.6 4.2 -0.5
H 3.1 3.2 -0.5
H 0.9 1.4 2.2

Product (Å), at -20.2 kcal/mol:
P -3.0 -3.8 2.8
C -2.2 -2.7 1.9
C -0.7 -2.4 1.6
N -1.0 -1.3 0.8
C -2.5 -1.5 0.9
H -0.8 3.8 -1.0
H -4.3 -3.3 2.5
H -0.2 -3.3 1.1
H -0.1 -2.2 2.5
H -3.0 -0.7 1.4
H -3.0 -1.8 0.0
B -0.3 -0.4 0.1
C 1.2 -0.4 0.1
C 2.1 0.5 -0.4
C 1.7 1.7 -1.1
C 2.4 1.8 -2.5
S 2.1 3.2 -0.2
H -0.9 0.5 -0.5
H -1.5 3.5 -1.1
H 1.7 -1.2 0.7
H 3.2 0.4 -0.3
H 0.6 1.8 -1.3
H 2.1 1.0 -3.1
H 2.2 2.8 -3.0
H 3.5 1.8 -2.3
H 1.5 2.8 1.0

Changing bonds at start, saddle and product (Å; atoms numbered as listed): P1–H6 1.41, 1.68, 8.74; C2–N4 1.50, 1.81, 2.09; B12–H19 1.21, 1.38, 4.21; H6–H19 3.19, 1.00, 0.74


CN(C)CC(N)(O)F → CN(C)CC(N)=O.F (loss of hydrogen fluoride)

Reactant (Å):
C -1.5 0.2 0.6
O -2.4 1.2 1.0
N -2.1 -0.7 -0.3
C -0.2 0.7 0.0
F -1.2 -0.5 1.9
N 0.7 -0.3 -0.5
C 1.5 0.3 -1.6
C 1.5 -0.8 0.6
H -2.1 1.6 1.7
H -1.4 -1.4 -0.6
H -2.9 -1.2 0.1
H -0.6 1.4 -0.8
H 0.2 1.4 0.8
H 2.1 -0.5 -2.0
H 2.1 1.1 -1.2
H 0.8 0.6 -2.4
H 2.1 -1.6 0.1
H 0.9 -1.2 1.4
H 2.2 -0.1 1.0

Transition state (Å), 19.9 kcal/mol above it:
C -1.6 0.3 0.4
O -2.4 1.1 1.0
N -2.0 -0.8 -0.1
C -0.3 0.8 -0.1
F -0.9 0.0 2.3
N 0.6 -0.2 -0.6
C 1.5 0.3 -1.6
C 1.4 -0.8 0.5
H -2.0 1.0 2.0
H -1.3 -1.4 -0.6
H -2.8 -1.2 0.2
H -0.5 1.5 -0.9
H 0.2 1.4 0.7
H 2.1 -0.6 -2.0
H 2.2 1.1 -1.3
H 0.9 0.7 -2.5
H 1.9 -1.7 0.1
H 0.7 -1.1 1.3
H 2.1 -0.1 0.9

Product (Å), at -15.9 kcal/mol:
C -1.6 0.1 0.4
O -2.2 0.7 1.3
N -2.0 -0.9 -0.2
C -0.2 0.6 -0.0
F -1.0 2.7 2.4
N 0.6 -0.4 -0.7
C 1.6 0.2 -1.5
C 1.2 -1.3 0.3
H -1.5 2.0 2.0
H -1.4 -1.4 -0.9
H -2.9 -1.3 -0.0
H -0.4 1.5 -0.7
H 0.3 1.1 0.9
H 2.2 -0.6 -2.0
H 2.3 0.8 -0.9
H 1.2 0.8 -2.3
H 1.7 -2.1 -0.2
H 0.4 -1.7 0.9
H 1.9 -0.8 1.0

Changing bonds at start, saddle and product (Å; atoms numbered as listed): C1–F5 1.42, 2.03, 3.27; O2–H9 0.96, 1.03, 1.62; F5–H9 2.27, 1.49, 0.95


COC#CC(=O)CC(=O)O → C=C(O)C#COC.O=C=O (loss of carbon dioxide)

Reactant (Å):
C 1.3 -2.2 -2.9
O 0.8 -0.8 -2.7
C 0.5 -0.6 -1.5
C 0.2 -0.3 -0.4
C -0.2 0.1 0.9
O -0.2 -0.8 1.8
C -0.7 1.5 1.1
C -1.4 1.9 2.4
O -2.0 2.9 2.4
O -1.4 1.0 3.4
H 1.6 -2.2 -4.0
H 0.6 -2.9 -2.7
H 2.2 -2.3 -2.3
H -1.2 1.8 0.2
H 0.3 2.1 1.1
H -0.9 0.2 3.1

Transition state (Å), 26.7 kcal/mol above it:
C 0.6 -2.4 -2.9
O 0.5 -0.9 -2.7
C 0.4 -0.5 -1.5
C 0.4 -0.1 -0.4
C 0.3 0.4 0.9
O 0.4 -0.4 1.9
C -0.0 1.8 1.2
C -1.6 1.7 2.2
O -2.3 2.5 1.8
O -1.4 0.9 3.1
H 0.5 -2.6 -3.9
H -0.2 -2.8 -2.3
H 1.6 -2.7 -2.5
H -0.2 2.4 0.3
H 0.5 2.2 2.0
H -0.2 -0.0 2.7

Product (Å), at 2.6 kcal/mol:
C 0.4 -2.2 -3.0
O 0.4 -0.8 -2.9
C 0.4 -0.4 -1.7
C 0.4 0.0 -0.5
C 0.5 0.5 0.8
O 0.3 -0.4 1.7
C 0.7 1.8 1.1
C -2.3 1.3 2.7
O -3.1 1.5 1.9
O -1.5 1.2 3.6
H 0.4 -2.4 -4.1
H -0.5 -2.6 -2.5
H 1.3 -2.6 -2.5
H 0.9 2.5 0.3
H 0.7 2.2 2.2
H 0.3 -0.0 2.6

Changing bonds at start, saddle and product (Å; atoms numbered as listed): C7–C8 1.52, 1.82, 3.45; O10–H16 0.98, 1.58, 2.35; O6–H16 1.74, 1.01, 0.96